Lowest calculated barriers found (gas phase, no zero-point energy; from a machine-learned potential, ±0.3 kcal/mol)

From O=C=C1[C@@H]2C[C@]12CO
* C=CC(=C=C=O)CO, energy change -28.3 kcal/mol; activation energy 32.2 kcal/mol
* C=C(C=C=C=O)CO, energy change -28.4 kcal/mol; activation energy 32.8 kcal/mol
* O=C1OC[C@@]23C[C@@H]2[C@@H]13, energy change -39.8 kcal/mol; activation energy 68.2 kcal/mol